Calculated reactions (gas phase, no zero-point energy; relative to separate molecules; closed-shell steps only; machine-learned potential)

reactant: C[C:3](C)(N=[O:4])[C:2](F)(C=N)N=[CH2:1]
product: C[C:3](C)=N[O:4][CH2:1]/N=[C:2](\F)C=N
bonds: broken C2–C3; formed C1–O4
barrier: 1.19 ± 0.03 eV

reactant: CC(C)(N=O)[C:2](F)(N=[CH2:1])[CH:3]=[NH:4]
product: CC(C)(N=O)/[C:2](F)=N/[CH3:1].[CH:3]#[N:4]
bonds: broken C2–C3, N4–H5; formed C1–H5
barrier: 1.90 ± 0.03 eV

reactant: CC(C)(N=O)[C:3](F)(C=[NH:4])[N:2]=[CH2:1]
product: CC(C)(N=O)/[C:3](F)=C/[NH2:4].[CH:1]#[N:2]
bonds: broken C1–H5, N2–C3; formed N4–H5
barrier: 2.28 ± 0.03 eV

reactant: C=N[C:1](C(C)(C)N=O)([F:2])[CH:3]=N
product: C=N[C:1](C(C)(C)N=O)=[C:3]=N.[FH:2]
bonds: broken C1–F2, C3–H4; formed F2–H4
barrier: 2.83 ± 0.03 eV

reactant: CC(C)(N=O)C(F)(C=[NH:3])[N:2]=[CH2:1]
product: CC(C)(N=O)C1(F)C=[N:3][CH2:1][NH:2]1
bonds: broken N3–H4; formed C1–N3, N2–H4
barrier: 3.49 ± 0.03 eV


reactant: N#Cc1ccc(CO[O-:1])[cH:2]c1
product: N#Cc1ccc(CO[OH:1])[c-:2]c1
bonds: broken C2–H3; formed O1–H3
barrier: 0.53 ± 0.03 eV

reactant: N#Cc1ccc(CO[O-:1])[cH:2]c1
product: N#CC1=C[CH:2]2C(=C[CH-]1)CO[O:1]2
bonds: formed O1–C2
barrier: 0.72 ± 0.04 eV

reactant: N#Cc1ccc([CH2:1][O:2][O-:3])cc1
product: N#Cc1ccc([CH:1]([O-:2])[OH:3])cc1
bonds: broken C1–H4, O2–O3; formed C1–O3, O3–H4
barrier: 0.93 ± 0.03 eV


reactant: CC1=[C:2]2C[CH:3]12.ClCCC=[NH:1]
product: CC1=[CH:3]C[CH:2]1/[N:1]=C\CCCl
bonds: broken N1–H4, C2–C3; formed N1–C2, H4–C2
barrier: 0.81 ± 0.03 eV


reactant: C[O:1][CH2:2]OCN.O[C:3]1=[C:4]([SiH3])C1
product: C[O:1][C@@:4]1([SiH3])C[C@@:3]1(O)[CH2:2]OCN
bonds: broken O1–C2; formed O1–C4, C2–C3
barrier: 2.77 ± 0.03 eV

reactant: NCOC[O:2][CH3:1].OC1=[C:3]([SiH3:4])C1
product: NCOC[O:2][SiH3:4].OC1=[C:3]([CH3:1])C1
bonds: broken C1–O2, C3–Si4; formed C1–C3, O2–Si4
barrier: 3.17 ± 0.03 eV

reactant: NCOC[O:2][CH3:1].OC1=C([SiH3:3])C1
product: NCOC[O:2][SiH2:3]C1=C(O)C1.[CH4:1]
bonds: broken C1–O2, Si3–H4; formed C1–H4, O2–Si3
barrier: 3.31 ± 0.03 eV


reactant: C#C/[C:1](C)=C(\N)C(CN)=[CH2:2]
product: C#C[C:1]1(C)C(N)=C(CN)[CH2:2]1
bonds: formed C1–C2
barrier: 1.91 ± 0.03 eV

reactant: C=C(CN)/C(=C(\C)C#[CH:1])[NH2:2]
product: C=C(CN)C(C(C)=C=[CH2:1])=[NH:2]
bonds: broken N2–H3; formed C1–H3
barrier: 2.01 ± 0.03 eV


reactant: Cl/C=C\SC(=[O:1])[SH:2]
product: Cl/C=C\SC([OH:1])=[S:2]
bonds: broken S2–H3; formed O1–H3
barrier: 1.42 ± 0.02 eV

reactant: O=[C:1]([SH:2])[S:3]/C=C\Cl
product: Cl/C=C\[SH:3].O=[C:1]=[S:2]
bonds: broken C1–S3, S2–H4; formed S3–H4
barrier: 1.60 ± 0.02 eV

reactant: O=[C:1]([SH:2])[S:3]/C=[CH:4]\Cl
product: Cl[CH2:4]C=[S:3].O=[C:1]=[S:2]
bonds: broken C1–S3, S2–H5; formed C4–H5
barrier: 1.66 ± 0.02 eV


reactant: Cc1c[cH:1]c([NH2:2])c(C)c1C
product: CC1=C[CH2:1]C(=[NH:2])C(C)=C1C
bonds: broken N2–H3; formed C1–H3
barrier: 3.46 ± 0.03 eV

reactant: Cc1c([CH3:1])cc[c:2](N)c1C
product: CC1=C(C)[CH:2](N)C=CC1=[CH2:1]
bonds: broken C1–H3; formed C2–H3
barrier: 4.22 ± 0.03 eV


reactant: COC(OC1=C(Cl)[O:2][CH2:3]1)=[NH:1]
product: COC1=[NH+:1][CH2:3]/C(=C(/Cl)[O-:2])O1
bonds: broken O2–C3; formed N1–C3
barrier: 0.98 ± 0.03 eV

reactant: CO[C:1](=[NH:2])[O:3]C1=C(Cl)OC1
product: CO[C:1]#[N:2].ClC1=C([OH:3])CO1
bonds: broken C1–O3, N2–H4; formed O3–H4
barrier: 2.96 ± 0.03 eV

reactant: CO[C:1](OC1=[C:3](Cl)O[CH2:4]1)=[NH:2]
product: CO[C@@:1]1([NH2:2])OC2=[CH:4]O[C@@:3]21Cl
bonds: broken C4–H5; formed C1–C3, N2–H5
barrier: 3.21 ± 0.03 eV


reactant: N#C[CH2:2]CO[O-:1]
product: N#C[CH-:2]CO[OH:1]
bonds: broken C2–H3; formed O1–H3
barrier: 0.28 ± 0.02 eV

reactant: N#C[CH2:4][CH2:1][O:2][O-:3]
product: N#C/[CH:4]=[CH:1]/[O-:2].[OH2:3]
bonds: broken C1–H5, O2–O3, C4–H6; formed O3–H5, O3–H6
barrier: 1.44 ± 0.02 eV

reactant: N#[C:3][CH2:2]CO[O-:1]
product: C1O[O:1][CH2:2]1.N#[C-:3]
bonds: broken C2–C3; formed O1–C2
barrier: 1.60 ± 0.02 eV

reactant: N#C[CH2:3][CH2:1]O[O-:2]
product: N#C[CH2-:3].O1[CH2:1][O:2]1
bonds: broken C1–C3; formed C1–O2
barrier: 1.71 ± 0.02 eV

reactant: N#[C:5][CH2:4][CH2:1][O:2][O-:3]
product: N#[C:5][O:3][O-:2].[CH2:1]=[CH2:4]
bonds: broken C1–O2, C4–C5; formed O3–C5
barrier: 1.99 ± 0.02 eV


reactant: C=C(CC)[SiH:1](C#N)/[C:2](Br)=[CH:3]\C
product: C=C(CC)[Si@@:1]1(C#N)[C@H:2](Br)[C@@H:3]1C
bonds: broken Si1–H4; formed Si1–C3, C2–H4
barrier: 3.30 ± 0.09 eV


reactant: C=C(Cl)/C(=[CH:1]\C)[NH:2][O:3][CH3:4]
product: C=C(Cl)C([CH2:1]C)=[NH:2].[O:3]=[CH2:4]
bonds: broken N2–O3, C4–H5; formed C1–H5
barrier: 1.30 ± 0.03 eV

reactant: CON/C(=C/[CH3:2])C(Cl)=[CH2:1]
product: CON/C(C=[CH2:2])=C(\Cl)[CH3:1]
bonds: broken C2–H3; formed C1–H3
barrier: 1.64 ± 0.03 eV

reactant: CON/C(C(Cl)=[CH2:1])=[CH:2]/C
product: CONC1=C(Cl)[CH2:1][CH:2]1C
bonds: formed C1–C2
barrier: 1.80 ± 0.03 eV

reactant: C=C(Cl)/C(=[CH:1]\C)[NH:2]OC
product: C=C(Cl)/C([CH2:1]C)=[N:2]\OC
bonds: broken N2–H3; formed C1–H3
barrier: 2.26 ± 0.03 eV

reactant: C/C=C(/NOC)[C:2](=[CH2:1])[Cl:3]
product: C/C=C(/NOC)[C:2]#[CH:1].[ClH:3]
bonds: broken C1–H4, C2–Cl3; formed Cl3–H4
barrier: 2.67 ± 0.03 eV

reactant: C/C=C(/NO[CH3:3])[C:2](Cl)=[CH2:1]
product: C/C=C1/NO[CH2:3][C:2]1(Cl)[CH3:1]
bonds: broken C3–H4; formed C1–H4, C2–C3
barrier: 2.84 ± 0.09 eV


reactant: c1c[cH:2]c(CO[O-:1])s1
product: c1c[c-:2]c(CO[OH:1])s1
bonds: broken C2–H3; formed O1–H3
barrier: 0.72 ± 0.02 eV

reactant: c1csc([CH2:1][O:2][O-:3])c1
product: c1csc([CH:1]([O-:2])[OH:3])c1
bonds: broken C1–H4, O2–O3; formed C1–O3, O3–H4
barrier: 1.22 ± 0.02 eV

reactant: c1csc([CH2:1][O:2][O-:3])c1
product: [OH-:3].c1csc([CH:1]=[O:2])c1
bonds: broken C1–H4, O2–O3; formed O3–H4
barrier: 1.22 ± 0.02 eV